Calculated reactions, lowest barriers found (electronic energies, gas phase; products apart; closed-shell steps only; ±2 kJ/mol)

Reactant: CCOC(O)ON
Product: CCO.NOC=O
Barrier: 182 kJ/mol
Reaction energy: 20 kJ/mol

Reactant: CCOC(O)ON
Product: CCOC=O.NO
Barrier: 185 kJ/mol
Reaction energy: 9 kJ/mol

Reactant: CCOC(O)ON
Product: C=C.NOC(O)O
Barrier: 298 kJ/mol
Reaction energy: 71 kJ/mol

---

Reactant: C=C(N)/C(C)=C(\CN)CO
Product: C=C(N)C(=C)C(=C)CN.O
Barrier: 286 kJ/mol
Reaction energy: 52 kJ/mol

Reactant: C=C(N)/C(C)=C(\CN)CO
Product: C/C(N)=C(C)\C(=C/O)CN
Barrier: 296 kJ/mol
Reaction energy: -31 kJ/mol